Lowest calculated barriers found (gas phase, no zero-point energy; products apart; closed-shell steps only; from a machine-learned potential, ±0.7 kcal/mol)

**NC(=S)S/C(S)=C/CCS**

| product | barrier (kcal/mol) | reaction energy (kcal/mol) |
|---|---|---|
| NC(=S)S.S=C=CCCS | 30.1 | +24.5 |
| NC1(S)SC(=CCCS)S1 | 34.5 | +11.1 |
| N=C(S)S/C(S)=C/CCS | 40.5 | +12.7 |
| N=C=S.S=C(S)CCCS | 40.5 | +9.5 |
| C=CC(S)SC(N)=S.C=S | 44.9 | +30.6 |
| N=C=S.SCCC=C(S)S | 52.1 | +17.8 |
| NC(=S)S.SC#CCCS | 56.4 | +36.7 |

* * *

**C/C=C\C(CN)CC(C)=O**

| product | barrier (kcal/mol) | reaction energy (kcal/mol) |
|---|---|---|
| C=C1C[C@@H](CN)[C@@H](CC)O1 | 63.9 | +1.4 |
| CC[C@@H]1OC(C)=C[C@@H]1CN | 80.7 | -0.2 |
| C/C=C\C(C)CN.C=C=O | 94.5 | +30.0 |